Calculated reaction energies (gas phase, no zero-point energy; products apart; ±1.8 kJ/mol)

# NC/C(O)=C\S
- C=C(O)C=S.N: reaction energy 35 kJ/mol
- NCC1(O)CS1: reaction energy -6 kJ/mol
- N/C=C(\O)C=S.[H][H]: reaction energy 74 kJ/mol
- NCC(=O)CS: reaction energy -31 kJ/mol
- NCC(O)C=S: reaction energy 15 kJ/mol
- OC1(CS)CN1: reaction energy 53 kJ/mol